Calculated barriers (gas phase, electronic energies; relative to the pair in contact; machine-learned potential, ±0.6 kcal/mol)

# C=[N+]([O-])[O-].OC1CO1
- C[N+](=O)[O-].[O-]C1CO1: barrier 6 kcal/mol
- O=[N+]([O-])CC(O)C[O-]: barrier 23 kcal/mol
- C=[N+]([O-])O.[CH2-]OC=O: barrier 34 kcal/mol